Computed activation energies (gas phase, electronic energies; ±0.5 kcal/mol)

CB[C@@H](P)[C@H:1]([NH2:2])[OH:3]>>CBC(P)[CH:1]=[O:3].[NH3:2]
broken C1–N2, O3–H4; formed N2–H4
barrier 43.6 kcal/mol

CB[C@@H:1]([PH2:2])[C@H:3](N)O>>CB[CH:1]=[PH2:2][CH:3](N)O
broken C1–C3; formed P2–C3
barrier 57.1 kcal/mol